Isomers, calculated energies in eV (gas phase, electronic energies; best shapes found)

C/C(F)=C/c1ccn[nH]1  0.00
C=C(F)/C=C1\CC=NN1  1.19 ± 0.03
C/C(F)=C/C(=N)C=C=N  1.26 ± 0.03
C/C(F)=C/C1C=CN=N1  1.46 ± 0.03

---

C/C(Cl)=C\C(=O)F  0.00
C/C(=C\F)C(=O)Cl  0.38 ± 0.02
C[C@@]1(Cl)C(=O)[C@H]1F  2.21 ± 0.02

---

CC1=NCC/C1=N\C(C)Cl  0.00
CC1=C(/N=C(/C)Cl)CCN1  0.23 ± 0.03
C/C=N/C1=CCNC1(C)Cl  0.32 ± 0.03

---

CC(C=O)/C=C\C(=O)F  0.00
C/C=C\C=C\OC(=O)F  0.23 ± 0.03
C[C@@H]1C=C[C@@H]1OC(=O)F  0.61 ± 0.03

---

C=C(N=N)C(C)(C)N  0.00
CC(C)(N)C1=NNC1  0.07 ± 0.03
C=C1N(N)NC1(C)C  0.90 ± 0.02

---

FCCCC#CC=P  0.00
FCCC=C=CC=P  0.02 ± 0.02
FCC/C=C/C1=[PH]=C1  0.08 ± 0.02
FC/C=C\C#CCP  0.12 ± 0.02
FC/C=C/C#CCP  0.14 ± 0.02
FCCC=C=C=CP  0.50 ± 0.02

---

CO[C@@H]1CCC[C@@H]1P(=O)(OC)OC  0.00
CO[PH]1(OC)OCOC2CCCC21  1.84 ± 0.04
COC1CC2CC1P2(O)(OC)OC  2.13 ± 0.04

---

CNC/C(C)=C\N  0.00
CN1CC1(C)CN  0.60 ± 0.02
C=[N+](C)[C-](C)CN  1.51 ± 0.02
C[NH+]1[CH-]C1(C)CN  2.53 ± 0.02

---

N[C@@H]1SC[C@H]1Cl  0.00
N/C=C(\Cl)CS  0.06 ± 0.02
NCC1(Cl)CS1  0.25 ± 0.02
[NH2+]=CC(Cl)C[S-]  2.18 ± 0.09

---

C/N=C(\Br)CCC=S  0.00
C=NC(Br)(C=S)CC  0.24 ± 0.02
C=NC(Br)CCC=S  0.28 ± 0.02
C=N[C@@]1(Br)CC[C@@H]1S  0.38 ± 0.02